Retro-[4+2] cycloaddition, calculated (gas phase, no zero-point energy; products apart; closed-shell steps only; from a machine-learned potential)

barrier, reaction energy in kcal/mol
CC12C=C(CC1)NOC2>>C=O.CC1=CC(=N)CC1  6.7 ± 2.1  -92.6 ± 2.1
CC1=C(C)OOCC1>>C=C(C)C(C)=O.C=O  9.4 ± 0.3  -37.3 ± 0.3
C[C@]12C[C@H](C=N1)CS2>>C=S.CC1=NC=CC1  39.2 ± 0.6  35.5 ± 0.6
NN1C=CSNC1=O>>N/N=C/C=S.N=C=O  43.2 ± 0.6  13.9 ± 0.6
CC1=CC(O)NCN1>>C=N.CC(=N)/C=C/O  47.4 ± 0.6  31.6 ± 0.6
CC1=NC(=O)OC(C)C1>>C=C(C)N=C=O.CC=O  48.9 ± 0.6  26.2 ± 0.6
C=C1OCOC(Cl)=C1C>>C=C=C(C)C(=O)Cl.C=O  49.6 ± 0.6  26.2 ± 0.6
O=C1CCC2=C(C2)O1>>C=C1CC1=O.C=C=O  50.8 ± 0.4  23.5 ± 0.3
CC1CSSN=N1>>C/C=N/N=S.C=S  53.0 ± 0.5  53.8 ± 0.5
CC1CC(=O)SC(F)=N1>>C/C=N/C(F)=S.C=C=O  54.9 ± 0.6  45.4 ± 0.6
CC1=C=CCCC1(F)F>>C=C(F)F.C=CC#CC  57.7 ± 0.6  22.2 ± 0.6
O=CN1C=C(Cl)NCC1>>C=C.N=C(Cl)/C=N/C=O  67.2 ± 0.7  39.8 ± 0.7